Computed reactions, easiest found (gas phase, no zero-point energy; machine-learned potential, ±3 kJ/mol)

reaction, barrier, reaction energy (kJ/mol)
C#CN1N(CC)CC12NO2>>C=C=NC1(C/N=C/C)NO1,97,-200
C#CN1N(CC)CC12NO2>>CCN1CC(=O)NC=C=N1,128,-343